Loss of hydrogen, calculated (gas phase, no zero-point energy; closed-shell steps only; ±0.5 kcal/mol)

barrier in kcal/mol
C/C(O)=C(\O)S → CC(=O)C(O)=S.[H][H]: 56.9
C/C=C(\S)O[SiH3] → C=CC(=S)O[SiH3].[H][H]: 54.1
NC[SH+]CCO → NC/[S+]=C/CO.[H][H]: 66.8
COC(O)P(S)CCl → COC(=O)P(S)CCl.[H][H]: 82.7
CNC(N)CCN → C/N=C(\N)CCN.[H][H]: 79.5
C=COC(C)N=C=S → Cc1nc(=S)cco1.[H][H]: 64.6